Computed barriers and reaction energies (gas phase, electronic energies; products apart; from a machine-learned potential, ±0.03 eV)

reactant: CN(C)[C:1]1([F:2])CCC[C:3](=O)[O:4]1
product: CN(C)[C:1](CCC[C:3](=O)[F:2])=[O:4]
bonds: broken C1–F2, C3–O4; formed F2–C3
barrier: 1.13 eV
reaction energy: -0.41 eV

reactant: C[N:2]([CH3:1])[C:3]1(F)CCC[C:4](=O)[O:5]1
product: C[N:2]=[CH2:1].O=[CH:4]CCC[C:3](F)=[O:5]
bonds: broken C1–H6, N2–C3, C4–O5; formed C4–H6
barrier: 3.02 eV
reaction energy: +1.29 eV

reactant: CN(C)C1(F)CC[CH2:1][C:2](=O)[O:3]1
product: CN(C)C(F)(CC[CH:1]=[C:2]=O)[OH:3]
bonds: broken C1–H4, C2–O3; formed O3–H4
barrier: 3.12 eV
reaction energy: +1.28 eV

---

reactant: C[C@@H](S)[C@H]1CSC[N:1]1[OH:2]
product: CC(S)C1CSC[NH+:1]1[O-:2]
bonds: broken O2–H3; formed N1–H3
barrier: 2.10 eV
reaction energy: +0.66 eV

reactant: C[C@@H](S)[C@H]1C[S:1][CH2:2][N:3]1[OH:4]
product: CC(S)C1C[S+:1]([CH2-:2])[O:4][NH:3]1
bonds: broken C2–N3, O4–H5; formed S1–O4, N3–H5
barrier: 4.45 eV
reaction energy: +1.82 eV